Computed reactions, easiest found (gas phase, no zero-point energy)

CC(=N)C[C@@H]1[C@@H]2NN12

| product | reaction energy (kJ/mol) | barrier (kJ/mol) |
|---|---|---|
| CC(=N)C/C=N/C=N | -249 ± 2 | 71 ± 2 |
| CC(=N)CC1C=[NH+][N-]1 | -14 ± 2 | 195 ± 9 |
| CC(=N)C/C=C/N=N | -149 ± 2 | 203 ± 3 |
| CC(=N)CC1[C-]2N[NH+]21 | +156 ± 2 | 237 ± 2 |
| CC(=N)CC(=N)C=N | -265 ± 2 | 238 ± 9 |